Computed reactions, easiest found (gas phase, electronic energies; products apart; closed-shell steps only)

**CCC1(CC)CC(C)N1C**

| product | barrier (kJ/mol) | reaction energy (kJ/mol) |
|---|---|---|
| C/C=N\C.C=C(CC)CC | 277 ± 9 | 71 ± 3 |
| C=CC.CCC(CC)=NC | 287 ± 9 | 61 ± 3 |
| C/C=C(/CC)N(C)C(C)C | 397 ± 3 | 8 ± 3 |
| C/C=C1/CC(C)N1C.CC | 435 ± 9 | 86 ± 3 |